Isomers by computed energy, kcal/mol (electronic energies, gas phase; best shapes found; machine-learned potential)

O=C1CSSNBCS1 < O=CSCBN1CSS1 < C1OC2=[S+]C[BH-]2NSS1 < O=C1SCC[NH+]2[BH-]1S2=S < O=C1SC[BH-]1[NH+]1CSS1
0.0, 36.7 ± 0.7, 40.9 ± 0.8, 42.7 ± 0.7, 49.2 ± 0.7

---

CC(N)(C#N)C/N=N\C(=O)F < CC1(N)CN=NC(F)=C1N=O < C[C@]1(N)CN=N[C@]2(F)ON=C21
0.0, 57.9 ± 2.1, 60.2 ± 0.8